[R]CC(=O)C=C with phosphine (addition): computed barriers against R (electronic energies, gas phase; relative to separate molecules; lowest routes found; from a machine-learned potential)

R = propynyl: C=CC(=O)CC#CC.P → CC#CCC(=O)CCP

R,barrier / kcal/mol,reaction energy / kcal/mol
propynyl,37.0 ± 0.6,-25.3 ± 0.6
silyl,37.6 ± 0.5,-24.6 ± 0.5
cyclopropyl,37.6 ± 0.6,-24.9 ± 0.6
trimethylsilyl,38.5 ± 0.7,-24.6 ± 0.7
trifluoromethyl,40.8 ± 0.7,-24.6 ± 0.7
4-cyanophenyl,43.6 ± 1.0,-24.4 ± 1.0
4-chlorophenyl,43.9 ± 0.9,-25.1 ± 0.9
trifluoromethoxy,45.0 ± 0.8,-25.6 ± 0.8
dihydroxyboryl,50.3 ± 0.6,-24.1 ± 0.6